Isomers, calculated energies in kJ/mol (gas phase, electronic energies; best shapes found; from a machine-learned potential, ±2 kJ/mol)

CC(=O)NC=N  0
CC(=O)/N=C/N  12
C/C(O)=N\C=N  62
CC(=N)OC=N  82
C=C(O)NC=N  84
C=C([O-])/[NH+]=C\N  126

---

Cl[C@@]12C=CCC[C@@H]1S2  0
C/C=C\C=C(\Cl)C=S  70
C=C/C=C(/Cl)C(C)=S  72
CCC1C=C(Cl)C1=S  92
CC/C=C\C(Cl)=C=S  110

---

C/C=C1\N=CNCO1  0
C=CC1=NCNCO1  2
C=N/C=N\C(=O)CC  2
C=N/C=N\C(O)=C/C  55

---

O=CC(O)/C(F)=C\S  0
O=CCO/C(F)=C/S  35
O[C@@H]1CO[C@@]1(F)C=S  44